Calculated reaction path (gas phase, no zero-point energy; machine-learned potential, ±0.6 kcal/mol)

O=C=C=C1C=CCN=N1 → C=CC=C=C=C=O.N#N (retro-[4+2] cycloaddition)

13
reactant, positions in Å
O 0.4 1.4 -4.2
C 0.4 0.8 -3.2
C 0.6 -0.1 -2.2
C 0.2 -0.1 -0.9
C 0.4 -1.1 0.0
C 0.1 -0.9 1.3
C -0.5 0.3 1.8
N -1.0 1.2 0.7
N -0.7 1.0 -0.5
H 0.9 -2.0 -0.3
H 0.3 -1.7 2.1
H -1.3 0.2 2.4
H 0.3 1.0 2.3

13
transition state, 18 kcal/mol above the reactant
O 0.6 2.2 -3.6
C 0.4 1.4 -2.8
C 0.0 0.3 -2.1
C 0.3 -0.2 -0.9
C -0.0 -1.3 -0.2
C -0.4 -1.2 1.2
C -0.6 0.1 1.7
N 0.9 1.1 1.2
N 1.3 0.9 0.1
H 0.3 -2.3 -0.5
H -0.3 -2.0 1.8
H -1.3 0.8 1.1
H -0.7 0.3 2.7

13
product, -31 kcal/mol relative to the reactant
O 0.1 2.3 -3.6
C -0.0 1.4 -2.8
C -0.2 0.4 -2.0
C -0.1 -0.5 -1.1
C 0.0 -1.4 -0.2
C -0.4 -1.2 1.2
C -1.0 -0.1 1.7
N 2.0 1.7 1.2
N 2.4 1.3 0.2
H 0.5 -2.3 -0.4
H -0.3 -2.1 1.8
H -1.1 0.8 1.1
H -1.3 -0.1 2.7

Bond lengths, start to saddle to product (Å; atoms in order): C4-N9 1.45, 1.82, 3.32; C7-N8 1.47, 1.84, 3.53


C[C@H]1C(Br)=CC[C@]1(C)Cl → CC1=C(C)C(Br)=CC1.Cl (loss of hydrogen chloride)

19
reactant, positions in Å
C 0.5 -1.0 1.4
C 0.9 -0.2 0.2
C 0.9 -1.1 -1.1
Br 2.2 -2.4 -1.3
C -0.1 -0.8 -1.9
C -1.0 0.3 -1.3
C -0.1 0.9 -0.2
C -0.8 1.6 0.9
Cl 0.9 2.2 -1.0
H 0.5 -0.5 2.3
H 1.1 -1.9 1.5
H -0.5 -1.4 1.2
H 1.9 0.2 0.4
H -0.3 -1.3 -2.8
H -1.3 1.0 -2.0
H -1.9 -0.2 -0.8
H -1.5 2.3 0.5
H -0.2 2.0 1.6
H -1.4 0.8 1.4

19
transition state, 50 kcal/mol above the reactant
C 0.9 -0.9 1.6
C 0.6 -0.4 0.2
C 0.7 -1.3 -1.0
Br 1.9 -2.7 -1.2
C -0.2 -0.8 -2.0
C -1.0 0.3 -1.5
C -0.5 0.5 -0.1
C -1.1 1.4 0.9
Cl 1.4 2.3 -0.6
H 0.9 -0.1 2.3
H 1.9 -1.4 1.6
H 0.2 -1.7 1.9
H 1.3 0.5 -0.1
H -0.2 -1.2 -3.0
H -0.9 1.2 -2.0
H -2.0 0.1 -1.4
H -1.6 2.2 0.5
H -0.4 1.7 1.7
H -1.9 0.7 1.4

19
product, 8 kcal/mol relative to the reactant
C 1.1 -0.9 1.5
C 0.3 -0.6 0.3
C 0.5 -1.4 -1.0
Br 1.7 -2.8 -1.1
C -0.3 -0.9 -1.9
C -1.1 0.2 -1.4
C -0.7 0.3 0.1
C -1.2 1.3 1.0
Cl 2.1 2.2 -0.8
H 0.7 -0.2 2.4
H 2.1 -0.7 1.4
H 1.0 -1.9 1.9
H 1.3 1.3 -0.5
H -0.4 -1.3 -2.9
H -1.0 1.1 -1.9
H -2.2 -0.0 -1.4
H -1.1 2.3 0.5
H -0.7 1.3 1.9
H -2.3 1.2 1.2

Changing bonds at start, saddle and product (Å; atoms numbered as listed): C2-H13 1.09, 1.20, 2.29; C7-Cl9 1.81, 2.65, 3.49; Cl9-H13 2.64, 1.93, 1.29


O=CC(=O)CC(=O)[O-] → C=C([O-])C=O.O=C=O (dissociation)

11
reactant, positions in Å
O -0.7 0.6 -2.0
C -0.4 0.4 -0.8
C -0.7 -0.8 0.0
C 0.7 -1.3 0.5
O 1.6 -0.4 0.4
O 0.8 -2.4 0.9
C 0.3 1.6 -0.1
O -0.2 2.1 0.9
H -1.2 -1.5 -0.5
H -1.3 -0.5 0.9
H 1.2 2.0 -0.6

11
transition state, 15 kcal/mol above the reactant
O -0.4 0.5 -2.1
C -0.5 0.4 -0.8
C -0.9 -0.6 0.0
C 1.1 -1.5 0.6
O 1.9 -0.6 0.7
O 0.8 -2.7 0.7
C 0.0 1.7 -0.2
O -0.2 2.1 0.9
H -1.3 -1.5 -0.4
H -1.1 -0.3 1.0
H 0.6 2.3 -0.9

11
product, 9 kcal/mol relative to the reactant
O 0.4 0.2 -1.0
C -0.2 0.5 0.1
C -0.7 -0.3 1.0
C 1.2 -2.0 -1.4
O 2.2 -1.8 -0.9
O 0.2 -2.4 -1.9
C -0.4 2.0 0.3
O -0.9 2.5 1.2
H -0.6 -1.4 0.9
H -1.2 0.1 1.9
H -0.0 2.6 -0.6

Changing bonds at start, saddle and product (Å; atoms numbered as listed): C3-C4 1.56, 2.29, 3.46